[1,3] shift of a group, calculated (gas phase, electronic energies; closed-shell steps only; machine-learned potential)

barrier in kJ/mol
CCC(F)(CF)C(=N)Cl>>CCN/C(Cl)=C(/F)CF  418 ± 3
CC(C)C(Cl)/C(Cl)=C\CF>>C=C[C@](F)(Cl)[C@@H](Cl)C(C)C  267 ± 3
C=C=C=C=NNC>>C=C=C(C#N)NC  124 ± 9
CC(C)OC(=S)SCN>>CC(C)SC(=O)SCN  211 ± 3
O=c1[nH][nH]c(=S)o1>>O=c1[nH][nH]c(=O)s1  274 ± 2
C=C1OC1ON>>NOC1CC1=O  84 ± 2